Calculated reactions, lowest barriers found (gas phase, electronic energies; reactants and products apart)

From S=C1CNS1
- S=C/C=[NH+]\[S-]: energy change 12 ± 1 kJ/mol   Ea = 201 ± 1 kJ/mol
- SC12CN1S2: energy change 121 ± 1 kJ/mol   Ea = 285 ± 1 kJ/mol

From CCC1(OCO)C=CPC1
- CCC1=CCPC1.O=CO: energy change -51 ± 3 kJ/mol   Ea = 172 ± 3 kJ/mol
- CCC1=CC=PC1.OCO: energy change 20 ± 3 kJ/mol   Ea = 197 ± 3 kJ/mol
- C=O.CCC1(O)C=CPC1: energy change 62 ± 3 kJ/mol   Ea = 200 ± 3 kJ/mol
- CC[C@]12CPC[C@H]1OCO2: energy change -50 ± 3 kJ/mol   Ea = 230 ± 3 kJ/mol
- C=C.OCOC1=CCPC1: energy change 103 ± 3 kJ/mol   Ea = 261 ± 3 kJ/mol
- CC.OCOC1=CC=PC1: energy change 51 ± 3 kJ/mol   Ea = 269 ± 3 kJ/mol

From C/C=C/C(S)(CC)N=N
- CC/C=C(/S)CC.N#N: energy change -227 ± 3 kJ/mol   Ea = 52 ± 3 kJ/mol
- CC/C=C(\S)CC.N#N: energy change -234 ± 3 kJ/mol   Ea = 55 ± 3 kJ/mol
- C/C=C/C([S-])(CC)[NH+]=N: energy change 83 ± 3 kJ/mol   Ea = 127 ± 3 kJ/mol
- CC[C@H]1S[C@]1(CC)N=N: energy change -29 ± 3 kJ/mol   Ea = 228 ± 3 kJ/mol
- C/C=C/C(S)=N/N.C=C: energy change 49 ± 3 kJ/mol   Ea = 230 ± 3 kJ/mol
- C=C[C@H]1N(N)[C@]1(S)CC: energy change 65 ± 3 kJ/mol   Ea = 234 ± 3 kJ/mol

From C#C/C=C(/F)C/N=C/N
- C#C/C=C(/F)CNC=N: energy change 3 ± 3 kJ/mol   Ea = 201 ± 3 kJ/mol
- C=C=C/C(F)=C/N=C/N: energy change -16 ± 3 kJ/mol   Ea = 207 ± 3 kJ/mol
- C=C=C/C(F)=C\N=C\N: energy change -22 ± 3 kJ/mol   Ea = 234 ± 3 kJ/mol
- NC1=NCC(F)C=C=C1: energy change -15 ± 3 kJ/mol   Ea = 282 ± 3 kJ/mol
- C#CC#CC/N=C/N.F: energy change 107 ± 3 kJ/mol   Ea = 326 ± 3 kJ/mol

From CO[C@](N)(O)[C@@H](C)O
- CC(O)C(N)=O.CO: energy change 3 ± 2 kJ/mol   Ea = 148 ± 2 kJ/mol
- COC(=O)C(C)O.N: energy change -11 ± 2 kJ/mol   Ea = 165 ± 2 kJ/mol
- CC(O)C(=N)O.CO: energy change 55 ± 2 kJ/mol   Ea = 215 ± 2 kJ/mol

From O=C=Cc1cccs1.[CH]N=O
- O=C=CC1=[S+]C(/C=N\[O-])C=C1: energy change 44 ± 9 kJ/mol   Ea = 76 ± 3 kJ/mol
- O=C=C[C@]12ON=C[C@H]1C=CS2: energy change -105 ± 3 kJ/mol   Ea = 86 ± 3 kJ/mol
- C#N.O=C=CC1=S(=O)=CC=C1: energy change -63 ± 3 kJ/mol   Ea = 211 ± 3 kJ/mol

From CSCC(S)(SN)N(C)O
- CSCC([S-])(SN)[NH+](C)O: energy change 17 ± 3 kJ/mol   Ea = 108 ± 3 kJ/mol
- CSCC(=S)N(C)O.NS: energy change 22 ± 3 kJ/mol   Ea = 144 ± 3 kJ/mol
- C=NC(S)(CSC)SN.O: energy change -94 ± 3 kJ/mol   Ea = 259 ± 3 kJ/mol

From C=C(COCN)OC
- C=C(C)OC.NC=O: energy change -58 ± 2 kJ/mol   Ea = 216 ± 2 kJ/mol
- C=C(CO)OC.C=N: energy change 82 ± 2 kJ/mol   Ea = 257 ± 2 kJ/mol
- CCC(=O)COCN: energy change -84 ± 2 kJ/mol   Ea = 334 ± 2 kJ/mol
- C#CCOCN.CO: energy change 151 ± 2 kJ/mol   Ea = 349 ± 2 kJ/mol